Loss of propene, calculated (gas phase, electronic energies; closed-shell steps only; machine-learned potential, ±0.5 kcal/mol)

barrier in kcal/mol
CCCCC#COCC → C=C=COCC.C=CC: 54
C=C(SC(C)C)C(N)O → C=C(S)C(N)O.C=CC: 67
C=C(C#N)[SiH2]OC(C)C → C=C(C#N)[SiH2]O.C=CC: 64
CCCC1C=CO1 → C1=COC1.C=CC: 65
CC(C)N(O)C=N → C=CC.N/C=N\O: 60
C=CC(C)(C)C(C)C → C=CC.CC=C(C)C: 60